Lowest calculated barriers found (gas phase, no zero-point energy; reactants and products apart; closed-shell steps only; from a machine-learned potential)

Cc1cc(N)no1.O=CN=O

| product | barrier (eV) | reaction energy (eV) | kind |
|---|---|---|---|
| C=C1ON=C(N)[C@@H]1[C@H](O)N=O | 1.19 ± 0.09 | -0.12 ± 0.09 | addition |

* * *

C/C=C/[C@@H](O)[C@@H](O)CO

| product | barrier (eV) | reaction energy (eV) | kind |
|---|---|---|---|
| CC[C@@H]1OC[C@H](O)[C@@H]1O | 2.57 ± 0.02 | -0.39 ± 0.02 |  |
| C/C=C/C(C=O)CO.O | 2.62 ± 0.02 | 0.16 ± 0.02 | loss of water |
| CC[C@H]1OC[C@H](O)[C@@H]1O | 2.71 ± 0.02 | -0.39 ± 0.02 |  |
| C[C@H]1C[C@@H](O)[C@@H](O)CO1 | 2.87 ± 0.02 | -0.71 ± 0.02 |  |
| C/C=C/C(O)=C/CO.O | 3.13 ± 0.02 | 0.18 ± 0.02 | loss of water |
| C[C@H]1C[C@@H](O)[C@H](CO)O1 | 3.14 ± 0.02 | -0.45 ± 0.02 |  |
| CC[C@@H]1O[C@@H](CO)[C@@H]1O | 3.17 ± 0.02 | 0.38 ± 0.02 |  |

* * *

C[C@@]12O[C@@H](C=S)C[C@]1(O)O2

| product | barrier (eV) | reaction energy (eV) | kind |
|---|---|---|---|
| C[C@@]1(O)O[C@@H](C=S)CC1=O | 1.47 ± 0.03 | -0.76 ± 0.03 |  |
| C=C1OC(C=S)CC1(O)O | 1.82 ± 0.03 | -0.32 ± 0.03 |  |
| CC1=[O+]/C(=C/[S-])CC1(O)O | 1.96 ± 0.03 | 0.70 ± 0.09 |  |
| C[C@@]1(O)O[C@@H](C=S)C=C1O | 2.27 ± 0.03 | -0.42 ± 0.03 |  |
| C[C@@]12O/C(=C/S)C[C@]1(O)O2 | 2.65 ± 0.03 | -0.16 ± 0.03 | [1,3] hydrogen shift |